Partners for COCCS: lowest calculated barriers found (electronic energies, gas phase; reactants and products apart; closed-shell steps only; ±3 kJ/mol)

| partner | products | barrier (kJ/mol) | reaction energy (kJ/mol) |
|---|---|---|---|
| hydrogen fluoride | CF.OCCS | 284 | 13 |
| cyclopentadiene | COCCSC1C=CCC1 | 137 | -76 |
| trimethylphosphine | C.COCCSP(C)C | 317 | -47 |
| methylenetrimethylphosphorane | COCCSP(C)(C)(C)C | -14 | -76 |
| water | CO.OCCS | 318 | 16 |
| furan | COCCSC1C=CCO1 | 174 | -8 |
| formic acid | COCCSC=O.O | 193 | 11 |
| ethanol | CCOCCS.CO | 314 | 2 |
| isoprene | C=C(C)[C@H](C)[C@@H](CS)OC | 371 | -90 |